Computed reactions and their energies (electronic energies, gas phase; relative to separate molecules; products apart, ions in contact; closed-shell steps only; machine-learned potential)

reaction, reaction energy (kJ/mol)
C#CC(N)=C=S.FC1(CS)NO1>>C=C=C(N)C(=S)SCC1(F)NO1,-174 ± 4
C#CC(N)=C=S.FC1(CS)NO1>>C#C/C(N)=C/[S-].FC1(C=[SH+])NO1,67 ± 9
O=C1NC[SiH2]C1=O>>O=C1[SiH2]CN=C1O,34 ± 2
O=C1NC[SiH2]C1=O>>O=C=[SiH]CNC=O,61 ± 2
O=C1NC[SiH2]C1=O>>O=C1NC[SiH]=C1O,51 ± 2
O=C1NC[SiH2]C1=O>>N=C[SiH2]C(=O)C=O,120 ± 2
O=C1NC[SiH2]C1=O>>[O-]C1=C(O)[SiH2]C=[NH+]1,137 ± 2
COC1=NCN(C)[C@H](C)[C@@H]1C>>CCC(C)/C(=N\C=N\C)OC,26 ± 3
CSC(C)C(C)=C=C(C)O>>C/C=C(C)\C=C(/C)O.C=S,62 ± 3
CSC(C)C(C)=C=C(C)O>>CSC(C)/C(C)=C\C(C)=O,-94 ± 3
CSC(C)C(C)=C=C(C)O>>C=CSC.CC#CC(C)O,119 ± 3
CSC(C)C(C)=C=C(C)O>>C.CSC(C)C#CC(C)=O,54 ± 3
CSC(C)C(C)=C=C(C)O>>C.CSC(C)C(C)=C=C=O,54 ± 3
O=C1CC[C@H](Br)[C@H](O)C1>>C=C(O)CCC(Br)C=O,100 ± 3
O=C1CC[C@H](Br)[C@H](O)C1>>CC(=O)CCC(Br)C=O,52 ± 3
O=C1CC[C@H](Br)[C@H](O)C1>>O=CCC(=O)CCCBr,59 ± 3
CCOC1=CSNCC1>>C=C.O=C1CCNSC1,34 ± 3
CCOC1=CSNCC1>>CCOC(C=S)CC=N,38 ± 3
CCOC1=CSNCC1>>C=C/C(=C\SN)OCC,47 ± 3
CCOC1=CSNCC1>>C1#CSNCC1.CCO,293 ± 3
CCOC1=CSNCC1>>C=C([CH-]/[S+]=N\C)OCC,149 ± 3
CCOC1=CSNCC1>>C=NS/C=C(\C)OCC,50 ± 3
C/C=N\[C@]1(O)O[C@@H]1C>>C/C=N\C(=O)C(C)O,-109 ± 2
C/C=N\[C@]1(O)O[C@@H]1C>>C[C@H]1O[C@H](C)N=C1O,-140 ± 2
C/C=N\[C@]1(O)O[C@@H]1C>>C/C=N\C(=O)OCC,-129 ± 2
C/C=N\[C@]1(O)O[C@@H]1C>>C=CC(O)(O)/N=C\C,-42 ± 2
C/N=C/C1(C(C)=O)OC=C1F>>C/N=C/C(C(C)=O)=C(\F)C=O,-136 ± 3
C/N=C/C1(C(C)=O)OC=C1F>>C/N=C/C(C(C)=O)=C(/F)C=O,-132 ± 3